Calculated reactions, lowest barriers found (gas phase, electronic energies; reactants and products apart; closed-shell steps only; machine-learned potential)

**C=C(S)C(C)(N)CCS**

| product | barrier (kcal/mol) | reaction energy (kcal/mol) | kind |
|---|---|---|---|
| CC(=S)C(C)(N)CCS | 53.8 ± 0.7 | -5.0 ± 0.6 | [1,3] hydrogen shift |
| CC1(N)C[CH-][SH+]C1(C)S | 55.8 ± 0.6 | 41.0 ± 0.7 |  |
| C=C(S)C(C)(C)N.C=S | 89.7 ± 2.1 | 26.4 ± 0.6 |  |
| C.C=C(S)C(=N)CCS | 101.9 ± 0.6 | 11.2 ± 0.6 | loss of methane |

* * *

**C=CNC1=NC1.CC1=NCS1**

| product | barrier (kcal/mol) | reaction energy (kcal/mol) | kind |
|---|---|---|---|
| CC1(C/C=N/C2=NC2)NCS1 | 27.0 ± 0.8 | -8.2 ± 0.8 | addition |
| CC1(C/C=N\C2=NC2)NCS1 | 29.3 ± 0.8 | -8.7 ± 0.8 | addition |
| C=CNC1(N2CSC2=C)CN1 | 30.1 ± 0.8 | -10.4 ± 0.8 | addition |
| C[C@H](NC1=NC1)[C@@]1(C)N=CS1 | 37.5 ± 0.8 | -23.7 ± 0.8 | addition |
| CC1(CCNC2=NC2)N=CS1 | 37.5 ± 0.8 | -21.7 ± 0.8 | addition |
| C=CNC1=CN1C1(C)NCS1 | 41.0 ± 0.8 | 24.8 ± 0.8 | addition |

* * *

**C[C@H](C(N)N)[C@@H](O)S**

| product | barrier (kcal/mol) | reaction energy (kcal/mol) | kind |
|---|---|---|---|
| CC(C=S)C(N)N.O | 34.0 ± 0.6 | 14.8 ± 0.6 | loss of water |
| CC(C=O)C(N)N.S | 46.0 ± 0.6 | 11.6 ± 0.6 | loss of hydrogen sulfide |
| CCC(N)N.OC=S | 77.5 ± 0.6 | 12.5 ± 0.6 |  |

* * *

**CO/C(C)=C(\O)C(C)(C)N=O**

| product | barrier (kcal/mol) | reaction energy (kcal/mol) | kind |
|---|---|---|---|
| C=C(OC)C1(O)N(O)C1(C)C | 32.9 ± 0.8 | 5.5 ± 0.8 |  |

* * *

**C=C(C)SNS.O/C(F)=N/CS**

| product | barrier (kcal/mol) | reaction energy (kcal/mol) | kind |
|---|---|---|---|
| C[C@H](C[C@@](O)(F)/N=C\S)SNS | 33.3 ± 0.8 | -20.6 ± 0.8 | addition |
| C=C(C)SNS/C(F)=N/CS.O | 55.0 ± 0.8 | -1.3 ± 0.8 |  |

* * *

**CNN(C)C[SiH2]CBr**

| product | barrier (kcal/mol) | reaction energy (kcal/mol) | kind |
|---|---|---|---|
| C=NC.CN[SiH2]CBr | 46.4 ± 0.6 | -17.0 ± 0.6 |  |
| CNN(C)C[SiH](C)Br | 51.0 ± 0.6 | -39.4 ± 0.6 |  |
| C/N=C/[SiH2]CBr.CN | 64.7 ± 0.6 | -3.0 ± 0.6 | loss of methylamine |
| C=N.CNC[SiH2]CBr | 68.4 ± 0.6 | 1.2 ± 0.6 |  |
| C=NC[SiH2]CBr.CN | 72.1 ± 0.6 | -2.7 ± 0.6 | loss of methylamine |

* * *

**CCNO/C(C)=C(\C)SC#N**

| product | barrier (kcal/mol) | reaction energy (kcal/mol) | kind |
|---|---|---|---|
| CCNC(C)(SC#N)C(C)=O | 27.3 ± 2.1 | -45.6 ± 0.8 | [1,3] shift of a group |
| C/C(O)=C(/C)SC#N.CC=N | 62.1 ± 0.8 | -23.6 ± 0.8 |  |
| CNCO/C(C)=C(\C)SC#N | 74.0 ± 0.8 | -26.5 ± 0.8 |  |

* * *

**CP1C/C1=N\C(O)=S**

| product | barrier (kcal/mol) | reaction energy (kcal/mol) | kind |
|---|---|---|---|
| C/P=C1/CSC(O)=N1 | 16.0 ± 0.6 | -25.2 ± 0.6 | [1,5] shift of a group |
| C=C1N=C(O)SP1C | 28.2 ± 2.1 | -40.3 ± 0.6 | [1,5] shift of a group |
| CP1C/C1=N\C(=O)S | 29.5 ± 0.6 | -2.9 ± 0.6 | [1,3] hydrogen shift |
| CP1=CC=1/N=C(/O)S | 31.1 ± 0.6 | 8.0 ± 0.6 | [1,6] hydrogen shift |
| CP1CC1=N.O=C=S | 32.4 ± 0.6 | -9.2 ± 0.6 |  |
| O/C(S)=N/C12CP1C2 | 39.1 ± 0.6 | 0.7 ± 0.6 |  |

* * *

**C=C(O)/N=C(/C)OC**

| product | barrier (kcal/mol) | reaction energy (kcal/mol) | kind |
|---|---|---|---|
| COC1(C)CC(O)=N1 | 34.9 ± 0.6 | 0.2 ± 0.6 | ring closure (ring of 4) |
| C=C=O.COC(C)=N | 41.5 ± 0.6 | 7.9 ± 0.6 | loss of ketene |
| CC/C(O)=N\C(C)=O | 48.7 ± 0.6 | -34.2 ± 0.6 | [1,5] shift of a group |
| CO/C(C)=N\C(C)=O | 49.0 ± 0.6 | -19.1 ± 0.6 | [1,3] hydrogen shift |
| C=C(O)NC(=C)OC | 65.8 ± 0.6 | 8.6 ± 0.6 | [1,3] hydrogen shift |
| CC1N=C(O)CCO1 | 80.3 ± 2.1 | -26.0 ± 0.6 |  |

* * *

**CC(C)(C=O)CF**

| product | barrier (kcal/mol) | reaction energy (kcal/mol) | kind |
|---|---|---|---|
| C=C(C)C.O=CF | 59.7 ± 0.5 | 8.7 ± 0.5 |  |
| CC1(C)[C@H](O)[C@H]1F | 76.9 ± 0.5 | 20.0 ± 0.5 |  |
| C=O.CC(C)=CF | 78.5 ± 0.5 | 29.1 ± 0.5 | loss of formaldehyde |
| C=C(C)CF.C=O | 79.5 ± 0.5 | 31.4 ± 0.5 | loss of formaldehyde |
| CCC(C)(F)C=O | 82.8 ± 0.5 | -3.1 ± 0.5 |  |
| CC1(C=O)CC1.F | 84.9 ± 0.5 | 14.9 ± 0.5 | loss of hydrogen fluoride |
| CC(C)=C=O.CF | 87.4 ± 0.5 | 26.6 ± 0.5 | loss of fluoromethane |

* * *

**C=C(PN(C)O)C(C)(C)O**

| product | barrier (kcal/mol) | reaction energy (kcal/mol) | kind |
|---|---|---|---|
| C=C(/P=N/C)C(C)(C)O.O | 48.7 ± 0.7 | -23.6 ± 0.7 | loss of water |
| C=C([PH](O)=NC)C(C)(C)O | 49.2 ± 2.1 | -48.3 ± 0.7 | [1,2] shift of a group |
| C/C(=P/N(C)O)C(C)(C)O | 53.4 ± 0.7 | -1.1 ± 0.7 | [1,3] hydrogen shift |
| C=NPC(=C)C(C)(C)O.O | 62.9 ± 0.7 | -19.8 ± 0.7 | loss of water |
| C=C(C)C(=C)PN(C)O.O | 76.2 ± 0.7 | 15.6 ± 0.7 | loss of water |

* * *

**CO/C(Cl)=C(\N)C(C)N**

| product | barrier (kcal/mol) | reaction energy (kcal/mol) | kind |
|---|---|---|---|
| C[NH2+]/C(=C(\[O-])Cl)C(C)N | 42.7 ± 2.1 | 2.7 ± 0.6 | [1,4] shift of a group |